Computed barriers and reaction energies (electronic energies, gas phase; relative to the pair in contact; products in contact; from a machine-learned potential)

COC/[CH:1]=C/[N+](=O)[O-:2].O=[N+:3]=O → COC/[C:1](=C/[N+](=O)[OH:2])[N+:3](=O)[O-] (addition): broken C1–H4; formed C1–N3, O2–H4; energy change -20.3 ± 0.8 kcal/mol, barrier 42.4 ± 0.8 kcal/mol

COC/C=[CH:1]/[N+](=[O:2])[O-:3].O=[N+:4]=O → COCC=[C:1]=[N+]([O:2][N+:4](=O)[O-])[OH:3] (addition): broken C1–H5; formed O2–N4, O3–H5; energy change 13.6 ± 0.8 kcal/mol, barrier 66.0 ± 0.8 kcal/mol

* * *

O=[N+:2]([O-])/[CH:1]=C/C(F)(F)F.[Cl-:3] → FC(F)(F)/C=[CH:1]/[Cl:3].O=[N:2][O-] (substitution at carbon): broken C1–N2; formed C1–Cl3; energy change 9.0 ± 0.7 kcal/mol, barrier 21.0 ± 0.7 kcal/mol

[Cl-].[O-][N+:3](/[CH:2]=[CH:1]/C(F)(F)F)=[O:4] → FC(F)(F)[C:1]#[CH:2].O=[N:3][OH:4].[Cl-] (fragmentation): broken C1–H5, C2–N3; formed O4–H5; energy change 8.6 ± 0.7 kcal/mol, barrier 46.3 ± 0.7 kcal/mol

* * *

CS(=O)(=O)/[CH:1]=C/[N+](=O)[O-].N#C[CH2-:2] → CS(=O)([O-])=[C:1]=C[N+](=O)[O-].N#C[CH3:2] (hydrogen transfer between molecules): broken C1–H3; formed H3–C2; energy change -16.6 ± 0.8 kcal/mol, barrier 2.3 ± 0.8 kcal/mol

* * *

O=[N+]([O-])C=[CH2:1].[BH4-:2] → [BH3:2].[O-][N+]([O-])=C[CH3:1] (hydrogen transfer between molecules): broken B2–H3; formed C1–H3; energy change 2.3 ± 0.4 kcal/mol, barrier 8.8 ± 0.4 kcal/mol

C=C[N+:1]([O-])=[O:2].[BH4-:3] → C=C[N:1]=O.[H:4][H:5].[O:2]=[BH2-:3] (loss of hydrogen): broken N1–O2, B3–H4, B3–H5; formed O2–B3, H4–H5; energy change -15.4 ± 0.5 kcal/mol, barrier 53.8 ± 2.0 kcal/mol